Hydrogen transfer between molecules: 12 computed examples (electronic energies, gas phase; relative to separate molecules; products in contact; machine-learned potential)

(reaction energy, barrier; kcal/mol)
- CC(=O)OP.CN1NC1=S → CC(=O)[O+]=P.CN1NC1[S-]: 31.8 ± 2.1, 36.7 ± 2.1
- Br.CS(=O)(=O)COP(=O)(O)O → CS(=O)(=O)CO[P+](O)(O)O.[Br-]: -6.8 ± 0.8, -2.1 ± 0.8
- CC1(O)CCS1.O=C1C=CC=N1 → CC1(O)CC=[S+]1.[O-]c1ccc[nH]1: 22.2 ± 2.2, 35.5 ± 2.2
- C=C(S)OCN.CCN=S → C=C([S-])OCN.CC[NH+]=S: -2.8 ± 2.1, 12.3 ± 2.1
- Br.O=P(O)(O)OC[SiH3] → O[P+](O)(O)OC[SiH3].[Br-]: -12.8 ± 0.6, -5.9 ± 0.6
- C=CN(C)C.O=P(O)(O)OCO → CC=[N+](C)C.O=P([O-])(O)OCO: -8.8 ± 0.8, 3.5 ± 0.8
- Br.COP(=O)(O)O → CO[P+](O)(O)O.[Br-]: -8.8 ± 0.5, -7.3 ± 0.5
- N=C1CCC1N.O=C(S)CCF → NC1CCC1=[NH2+].O=C([S-])CCF: -2.2 ± 0.8, 5.0 ± 0.8
- C#CC(=N)C=O.N#CC=S → C#C/C(N)=C\[O-].N#CC#[S+]: 29.4 ± 2.1, 31.6 ± 0.7
- C1=NOCCO1.O=C1C(=O)C1Cl → C1=[NH+]OCCO1.O=C1C([O-])=C1Cl: -1.7 ± 0.8, 5.3 ± 0.9
- Br.O=P(O)(O)OCB(O)O → OB(O)CO[P+](O)(O)O.[Br-]: -6.3 ± 0.7, -4.8 ± 0.7
- C/C=N\N=C/N.N=CSC(=O)O → C/C=[NH+]\N=C/N.N=CSC(=O)[O-]: -10.1 ± 0.8, -7.4 ± 0.8